Computed reactions and their energies (gas phase, electronic energies; reactants and products apart)

From C=CC=C=C(F)C=C
- C=C/C=C1/CC=C1F: ΔE = -7.5 ± 0.6 kcal/mol  (ring closure (ring of 4))
- C=C/C(F)=C1\C=CC1: ΔE = -5.8 ± 0.6 kcal/mol  (ring closure (ring of 4))
- FC1=C2C=CCCC12: ΔE = 12.9 ± 0.6 kcal/mol
- C=CC#C/C=C\CF: ΔE = -0.8 ± 0.6 kcal/mol  ([1,5] shift of a group)
- C=C=C(F)C1=CC1C: ΔE = 33.7 ± 0.6 kcal/mol

From CC(C)(/N=C(\C=O)OS)OS
- CC(C)(/N=C1/OSC1O)OS: ΔE = 0.3 ± 0.8 kcal/mol
- C=C(C)/N=C(\C=O)OS.OS: ΔE = 18.5 ± 0.8 kcal/mol
- CC(C)(/N=C/OS)OSC=O: ΔE = -12.8 ± 0.8 kcal/mol

From C=NC/C=C/SC=S
- C=N/C=C/[C@H]1S[C@H]1S: ΔE = 1.2 ± 0.6 kcal/mol
- C#N.C=CCSC=S: ΔE = 3.5 ± 0.6 kcal/mol  (loss of hydrogen cyanide)
- S=CSC1CC=NC1: ΔE = -24.0 ± 0.6 kcal/mol
- C#CCN=C.S=CS: ΔE = 38.2 ± 0.6 kcal/mol
- S=CSC1=CCNC1: ΔE = -11.3 ± 0.6 kcal/mol
- [CH2-]/[NH+]=C\C=C\SC=S: ΔE = 19.9 ± 0.6 kcal/mol  ([1,2] hydrogen shift)
- C#CSC=S.C=NC: ΔE = 42.5 ± 0.6 kcal/mol

From C/C(=C(/N)S)C1CS1
- C/C(=C\CS)C(=N)S: ΔE = -1.9 ± 0.6 kcal/mol
- C/C(=C(/[NH3+])[S-])C1CS1: ΔE = 18.0 ± 0.6 kcal/mol  ([1,3] hydrogen shift)
- C/C(CC=S)=C(/N)S: ΔE = 1.5 ± 0.6 kcal/mol
- C[C@H](C(N)=S)[C@@H]1CS1: ΔE = -16.0 ± 0.6 kcal/mol  ([1,3] hydrogen shift)
- CC(=C=N)C1CS1.S: ΔE = 27.3 ± 0.6 kcal/mol  (loss of hydrogen sulfide)

From C=C(Cl)C1C=N1
- C/C(Cl)=C\C#N: ΔE = -46.4 ± 0.4 kcal/mol
- [C-]#[N+]CC(=C)Cl: ΔE = -19.2 ± 0.4 kcal/mol
- Cl[C@]12C=N[C@H]1C2: ΔE = 8.7 ± 0.4 kcal/mol
- Cl.[C-]#[N+]C=C=C: ΔE = 12.6 ± 0.4 kcal/mol  (loss of hydrogen chloride)

From C=CC1=C(N)CC1
- C/C=C1/CCC1=N: ΔE = -2.9 ± 0.5 kcal/mol  ([1,5] hydrogen shift)
- C=CC(=C)C(=C)N: ΔE = -3.9 ± 0.5 kcal/mol  (ring opening)
- NC12CC=C1CC2: ΔE = 37.1 ± 0.5 kcal/mol  (ring closure (ring of 4))
- C=CC(=C=N)CC: ΔE = 1.1 ± 0.5 kcal/mol

From C=C=C=C(S)ONC=C
- C=C=C(CC=N)C(=O)S: ΔE = -75.1 ± 0.6 kcal/mol  ([3,3] sigmatropic shift)
- C=C=C(NC=C)C(=O)S: ΔE = -70.7 ± 0.6 kcal/mol  ([1,3] shift of a group)
- C=C=CC(=[SH+])O[N-]C=C: ΔE = 10.7 ± 2.1 kcal/mol  ([1,4] hydrogen shift)

From C=C(C)SSC(=O)C(C)CN
- C=C(C)SS/C(O)=C(\C)CN: ΔE = 14.2 ± 0.8 kcal/mol
- C/C=C\N.C=C(C)SSC=O: ΔE = 26.8 ± 0.8 kcal/mol
- C=C(C)SSC(=O)CC.C=N: ΔE = 23.6 ± 0.8 kcal/mol

From CC[C@H]1C[C@H](O)[C@@H](Cl)C1=O
- CCC(CC=O)/C(O)=C\Cl: ΔE = 19.6 ± 0.7 kcal/mol
- CC[C@@H](C)C(=O)[C@H](Cl)C=O: ΔE = 11.1 ± 0.7 kcal/mol
- CCC(CC=O)C(=O)CCl: ΔE = 9.7 ± 0.7 kcal/mol

From C[C@]1(O)O[C@@H]1S.O=C1CC=C1F
- C[C@]1(O)O[C@@H]1S[C@@H]1CC(=O)[C@H]1F: ΔE = -23.3 ± 0.8 kcal/mol  (addition)
- C[C@]1(O[C@H]2CC(=O)[C@@H]2F)O[C@@H]1S: ΔE = -14.8 ± 0.8 kcal/mol  (addition)
- C[C@]1(O[C@]2(F)CCC2=O)O[C@@H]1S: ΔE = -20.0 ± 0.8 kcal/mol  (addition)

From C1OC2=C(C2)O1.C=C(S)/C=C/C
- C=C[C@H](C(=C)S)[C@@]12C[C@@H]1OCO2: ΔE = -70.5 ± 0.8 kcal/mol  (addition)
- C/C(S)=C\C(C)C1OC2=C(C2)O1: ΔE = -25.9 ± 0.8 kcal/mol  (addition)

From C=C(CC)C1=NS1
- C=C1CCNC1=S: ΔE = -42.8 ± 0.5 kcal/mol
- [C-]#[N+]SC(=C)CC: ΔE = 0.2 ± 0.5 kcal/mol
- C=C.C=C=C1NS1: ΔE = 54.3 ± 0.5 kcal/mol  (loss of ethylene)